Easiest reactions found, calculated (electronic energies, gas phase; reactants and products apart; closed-shell steps only; from a machine-learned potential)

reactant: C/N=C(/C[N+](=O)[O-])OC
product: C/N=C(/CON=O)OC
barrier: 265 ± 3 kJ/mol
reaction energy: 8 ± 3 kJ/mol

reactant: C/N=C(/C[N+](=O)[O-])OC
product: C/N=C(/C=[N+](\[O-])O)OC
barrier: 267 ± 3 kJ/mol
reaction energy: 50 ± 3 kJ/mol

reactant: C/N=C(/C[N+](=O)[O-])OC
product: C.C=NC(=O)C[N+](=O)[O-]
barrier: 284 ± 3 kJ/mol
reaction energy: 6 ± 3 kJ/mol

---

reactant: C[C@H]1SNCC[C@]1(Cl)N=O
product: C[C@H](Cl)[C@]1(N=O)CCNS1
barrier: 202 ± 3 kJ/mol
reaction energy: 4 ± 3 kJ/mol

reactant: C[C@H]1SNCC[C@]1(Cl)N=O
product: C[C@H]1SN2CC[C@]1(Cl)N2O
barrier: 252 ± 3 kJ/mol
reaction energy: 22 ± 3 kJ/mol

reactant: C[C@H]1SNCC[C@]1(Cl)N=O
product: C=NS[C@H](C)[C@@](C)(Cl)N=O
barrier: 449 ± 3 kJ/mol
reaction energy: 64 ± 3 kJ/mol

---

reactant: CC#CC/C(=N\CC(=O)O)OC
product: C/C=C1\CC(OC)=NC=C(O)O1
barrier: 273 ± 9 kJ/mol
reaction energy: 3 ± 4 kJ/mol

---

reactant: CCC(C)=N.ClC1=CCC=C1
product: C=C(CC)NC1CC=C(Cl)C1
barrier: 166 ± 3 kJ/mol
reaction energy: -50 ± 3 kJ/mol

reactant: CCC(C)=N.ClC1=CCC=C1
product: C/C=C(/C)NC1(Cl)C=CCC1
barrier: 173 ± 3 kJ/mol
reaction energy: -59 ± 3 kJ/mol

reactant: CCC(C)=N.ClC1=CCC=C1
product: CC/C(C)=N\[C@H]1CC=C[C@@H]1Cl
barrier: 190 ± 3 kJ/mol
reaction energy: -66 ± 3 kJ/mol

reactant: CCC(C)=N.ClC1=CCC=C1
product: CCC(=N)CC1CCC=C1Cl
barrier: 222 ± 9 kJ/mol
reaction energy: -82 ± 3 kJ/mol

---

reactant: NC1=C(F)SC1.O=NC#CF
product: N=C1CSC1(F)C(F)=C=NO
barrier: 20 ± 3 kJ/mol
reaction energy: -279 ± 3 kJ/mol

reactant: NC1=C(F)SC1.O=NC#CF
product: [O-][N+]#CC(F)NC1=C(F)SC1
barrier: 69 ± 3 kJ/mol
reaction energy: -286 ± 3 kJ/mol

reactant: NC1=C(F)SC1.O=NC#CF
product: N=C1CSC1(F)ONC#CF
barrier: 80 ± 3 kJ/mol
reaction energy: -144 ± 3 kJ/mol

---

reactant: C/C=C1/N=NCP2CN12
product: CCC1=NCP=CN=N1
barrier: 143 ± 3 kJ/mol
reaction energy: -19 ± 3 kJ/mol

reactant: C/C=C1/N=NCP2CN12
product: C=CC1=NP(C)CN=N1
barrier: 236 ± 3 kJ/mol
reaction energy: -81 ± 3 kJ/mol

reactant: C/C=C1/N=NCP2CN12
product: C/C=C1/[N-]NC=P2=[N+]1C2
barrier: 243 ± 3 kJ/mol
reaction energy: 28 ± 3 kJ/mol

reactant: C/C=C1/N=NCP2CN12
product: CCC1=NN=CP2CN12
barrier: 244 ± 3 kJ/mol
reaction energy: -30 ± 3 kJ/mol

---

reactant: CC/C(CN)=C(\N)SN
product: CC/C(=C\N)C(N)=S.N
barrier: 234 ± 9 kJ/mol
reaction energy: -61 ± 3 kJ/mol

reactant: CC/C(CN)=C(\N)SN
product: CCC(CN)C(=N)SN
barrier: 268 ± 3 kJ/mol
reaction energy: -37 ± 3 kJ/mol

reactant: CC/C(CN)=C(\N)SN
product: C/C=C(/CN)C(=N)SN.[H][H]
barrier: 269 ± 3 kJ/mol
reaction energy: 112 ± 3 kJ/mol

reactant: CC/C(CN)=C(\N)SN
product: C.C=C(CN)C(=N)SN
barrier: 278 ± 3 kJ/mol
reaction energy: 52 ± 3 kJ/mol

---

reactant: CN(C)[C@H](CO)[C@H](N)O
product: CN(C)C(C=O)CO.N
barrier: 156 ± 3 kJ/mol
reaction energy: 55 ± 3 kJ/mol

reactant: CN(C)[C@H](CO)[C@H](N)O
product: CN(C)C(C=N)CO.O
barrier: 204 ± 3 kJ/mol
reaction energy: 63 ± 3 kJ/mol

reactant: CN(C)[C@H](CO)[C@H](N)O
product: CN(C)CCO.NC=O
barrier: 359 ± 3 kJ/mol
reaction energy: -1 ± 3 kJ/mol